Substituent effects on [R]C(N)(O)CCC#N (loss of ammonia), computed (electronic energies, gas phase; lowest routes found; from a machine-learned potential, ±0.7 kcal/mol)

R = 2-furyl: N#CCCC(N)(O)c1ccco1 → N.N#CCCC(=O)c1ccco1

barrier, kcal/mol
CC(C)(C)C(N)(O)CCC#N → CC(C)(C)C(=O)CCC#N.N: 39.1
C#CCC(N)(O)CCC#N → C#CCC(=O)CCC#N.N: 43.2
N#CCCC(N)(O)CC#N → N.N#CCCC(=O)CC#N: 42.6
N#CCCC(N)(O)OC(F)(F)F → N.N#CCCC(=O)OC(F)(F)F: 43.1
N#CCCC(N)(O)CO → N.N#CCCC(=O)CO: 37.6
N#CCCC(N)O → N.N#CCCC=O: 39.3
N#CCCC(N)(O)c1ccco1 → N.N#CCCC(=O)c1ccco1: 38.8